Computed activation energies (gas phase, electronic energies; machine-learned potential)

NC1=C(NO)CC=NN1
* N=C1CC=NNC1=N.O, Ea = 0.74 ± 0.03 eV  (loss of water)
* N=C1NN[C@H]2C[C@@]12NO, Ea = 3.77 ± 0.03 eV

* * *

[SiH3][SiH2]C(=S)CCl
* [SiH2]=C(CCl)S[SiH3], Ea = 1.65 ± 0.02 eV  ([1,3] shift of a group)
* [SiH3]C1(CCl)[SiH2]S1, Ea = 1.70 ± 0.02 eV
* [SiH3]/[SiH]=C(\S)CCl, Ea = 2.21 ± 0.02 eV  ([1,3] hydrogen shift)
* ClCC1[SiH2][SiH2]S1, Ea = 2.21 ± 0.02 eV
* C=C([SiH2][SiH3])SCl, Ea = 2.36 ± 0.09 eV  ([1,3] shift of a group)

* * *

CCCC(=S)OC(P)OCC
* CCCC(=O)S.CCOC=P, Ea = 1.36 ± 0.03 eV
* CCCC(=S)OC=P.CCO, Ea = 2.23 ± 0.03 eV  (loss of ethanol)
* C=C.C=C(S)OC(P)OCC, Ea = 2.61 ± 0.03 eV  (loss of ethylene)

* * *

CN1CC(=O)CNC1=O
* CN1CC(=O)CN=C1O, Ea = 2.00 ± 0.03 eV  ([1,3] hydrogen shift)
* CN1CC([O-])=C[NH2+]C1=O, Ea = 3.25 ± 0.03 eV  ([1,2] hydrogen shift)
* COC1=NCC(=O)CN1, Ea = 3.31 ± 0.03 eV  ([1,3] shift of a group)
* CNCC(=O)CN=C=O, Ea = 3.33 ± 0.03 eV
* C=NC(=O)N(C)CC=O, Ea = 4.36 ± 0.09 eV

* * *

C#C/C=C\C(F)SC
* CSC=C=C/C=C/F, Ea = 1.98 ± 0.03 eV  ([1,5] shift of a group)
* C=C=C/C=C(/F)SC, Ea = 2.16 ± 0.03 eV  ([1,5] hydrogen shift)
* C#CC=C=CSC.F, Ea = 2.75 ± 0.02 eV  (loss of hydrogen fluoride)
* CS/C=C\C=C=CF, Ea = 2.87 ± 0.03 eV  ([1,5] shift of a group)
* CSC1=CC1/C=C/F, Ea = 2.94 ± 0.09 eV

* * *

CC(=N)C(O)(CO)C(=O)Cl
* CC(=N)C1(O)COC1=O.Cl, Ea = 1.64 ± 0.03 eV  (loss of hydrogen chloride)
* CC(=N)C(=O)CO.Cl.[C-]#[O+], Ea = 1.84 ± 0.03 eV
* C/C(N)=C(/O)C(=O)Cl.C=O, Ea = 2.10 ± 0.03 eV  (loss of formaldehyde)
* C=O.CC(=N)/C(O)=C(/O)Cl, Ea = 2.12 ± 0.03 eV  (loss of formaldehyde)
* C[C@]1(N)OC[C@]1(O)C(=O)Cl, Ea = 2.89 ± 0.03 eV
* C=C(N)C(O)(CO)C(=O)Cl, Ea = 3.18 ± 0.03 eV  ([1,3] hydrogen shift)
* CC=N.O=C(Cl)C(=O)CO, Ea = 4.38 ± 0.03 eV

* * *

CCC(=N)C(C)(F)N=O
* C/C(F)=N\O.CCC#N, Ea = 1.10 ± 0.03 eV
* C=C(F)C(=N)CC.N=O, Ea = 2.06 ± 0.03 eV
* C=C(N=O)C(=N)CC.F, Ea = 2.87 ± 0.03 eV  (loss of hydrogen fluoride)

* * *

O=C1CCN=C=C(F)S1
* C=CC(=O)SC(F)C#N, Ea = 1.54 ± 0.03 eV
* O=C=CC/N=C/C(F)=S, Ea = 2.43 ± 0.03 eV
* OC1=CCN=C=C(F)S1, Ea = 2.99 ± 0.03 eV  ([1,3] hydrogen shift)